Loss of methanol, calculated (gas phase, electronic energies; products apart; closed-shell steps only; machine-learned potential, ±3 kJ/mol)

barrier, reaction energy in kJ/mol
CC[C@H](N)[C@@](N)(O)OC>>CCC(N)C(=N)O.CO  206  +49
CO/C=C(\O)NC(C)OC>>C=CN/C(O)=C/OC.CO  260  +82
CO[C@H](/C(O)=C\O)[C@@H](C)C#N>>CC(C#N)/C=C(/O)C=O.CO  179  +27
CON1CC=C(C)C1=O>>CC1=CC=NC1=O.CO  276  -32
COC1(F)CCSC1>>CO.FC1=CSCC1  327  +115
CCC(C=N)CNOC>>CCC(C=N)C=N.CO  246  -84
CO/C(C)=N\C(C)(C)O>>C=C=NC(C)(C)O.CO  285  +133
COCC1=C(C)CB(OC)C1>>C=C1CB(OC)CC1=C.CO  276  +136
CO[C@]1(C)CN[C@@]1(O)Br>>C=C1CNC1(O)Br.CO  321  +94
C=C(N=O)C(N)(O)OC>>C=C(N=O)C(N)=O.CO  151  -12
CC[C@H](N)[C@@](N)(O)OC>>CCC(N)C(N)=O.CO  154  -5
COCC(C)CCF>>C=C(C)CCF.CO  306  +66